Calculated reactions, lowest barriers found (gas phase, electronic energies; relative to separate molecules; products apart, ions in contact; closed-shell steps only; from a machine-learned potential)

reaction, barrier, reaction energy (kcal/mol)
CC(C)/C=C(/N)C=C=O>>CC(C)C1C(=O)C=C1N,21.5 ± 0.6,-7.7 ± 0.6
CC(C)/C=C(/N)C=C=O>>C/C=C\C(N)=C/C(C)=O,60.4 ± 0.6,-8.6 ± 0.6
CC(C)/C=C(/N)C=C=O>>CC(C)CC1=CC(=O)N1,68.4 ± 0.7,1.6 ± 0.6
CC(C)/C=C(/N)C=C=O>>CC1CC(=O)C=C(N)C1,73.0 ± 0.6,-32.5 ± 0.6
CC(C)/C=C(/N)C=C=O>>C.C/C=C\C(N)=C=C=O,76.0 ± 0.6,21.8 ± 0.6
CC(C)/C=C(/N)C=C=O>>CC(C)/C=C1\CC(=O)N1,76.0 ± 0.6,-11.1 ± 0.6
C=C(OC)C(=O)NCC>>C=C(OC)/C(O)=N\CC,52.1 ± 0.6,18.2 ± 0.6
C=C(OC)C(=O)NCC>>C=C.C=C(OC)C(=N)O,68.1 ± 0.6,38.6 ± 0.6
C=C(OC)C(=O)NCC>>CCNC1=C(OC)CO1,75.7 ± 0.6,52.3 ± 0.6
C=C(OC)C(=O)NCC>>C=COC.CCN=C=O,85.4 ± 0.6,21.7 ± 0.6
C=C(OC)C(=O)NCC>>C=C=C(O)NCC.C=O,92.6 ± 0.7,58.3 ± 0.6
C=C(OC)C(=O)NCC>>C=C.C=C(OC)C(N)=O,93.6 ± 0.6,22.4 ± 0.6
CCC(C)(CO)COCl>>CCC(C)(CO)OCCl,59.0 ± 2.1,-34.8 ± 0.6
CCC(C)(CO)COCl>>C=O.CCC(C)COCl,93.6 ± 0.6,19.2 ± 0.6
C[C@]1(F)C(=S)[C@@H]1O>>C/C(F)=C(\S)C=O,3.9 ± 0.5,-37.1 ± 0.5
C[C@]1(F)C(=S)[C@@H]1O>>C/C(F)=C1/SC1O,16.2 ± 0.5,-18.6 ± 0.5
C[C@]1(F)C(=S)[C@@H]1O>>C/C(F)=C(\O)C=S,47.1 ± 0.5,-34.5 ± 0.5
C[C@]1(F)C(=S)[C@@H]1O>>CC1=C(O)C1=S.F,60.1 ± 0.5,-1.9 ± 0.5
C[C@]1(F)C(=S)[C@@H]1O>>C=C1C(=S)C1O.F,69.0 ± 0.5,18.6 ± 0.5
C1NC2=C1N2>>N=C1[C]NC1,0.4 ± 0.3,-63.8 ± 0.4
C1NC2=C1N2>>[NH-]C1=C2C[NH+]12,0.7 ± 0.4,-39.5 ± 0.4
C#CC(N)=C=N.O=C1[C@H]2C[C@@]12F>>[NH+]#CC(N)=C=CC1CC(F)=C1[O-],6.6 ± 0.8,-11.8 ± 2.2
C#CC(N)=C=N.O=C1[C@H]2C[C@@]12F>>N=C1O[C@]2(C=C=C1N)[C@H]1C[C@]12F,29.9 ± 0.8,-22.9 ± 0.8
C#CC(N)=C=N.O=C1[C@H]2C[C@@]12F>>C#CC(=[NH2+])C=N.[O-]C1=CC=C1F,44.1 ± 2.2,-5.3 ± 2.2